Calculated reaction energies (gas phase, no zero-point energy; products apart; closed-shell steps only; ±0.5 kcal/mol)

Reactions of C1CC2CCN2C1
  C1=NCCC1.C=C   ΔE 10.0 kcal/mol  (retro-[2+2] cycloaddition)
  [CH-]1C[NH+]2CCCC12   ΔE 65.3 kcal/mol  (hydrogen shift)
  C=CCC1CCN1   ΔE 12.9 kcal/mol